C=C=CC1CC1 with 5 partners: lowest computed barriers found (electronic energies, gas phase; relative to separate molecules)

barrier and reaction energy in kJ/mol
phosphaethene → C(=C1CPC1)C1CC1   84 ± 3   -176 ± 2
furan → C1=C[C@H]2O[C@@H]1C/C2=C\C1CC1   93 ± 2   -102 ± 2
dimethylamine → [CH2-]/C(=C/C1CC1)[NH+](C)C   113 ± 3   78 ± 3
methylenetrimethylphosphorane → C=C1C(C2CC2)CP1(C)(C)C   139 ± 3   -83 ± 3
silane → [SiH3]C/C=C/C1CC1   177 ± 9   -180 ± 2